Calculated reactions, lowest barriers found (gas phase, electronic energies; products in contact; machine-learned potential, ±2 kJ/mol)

{"reactant": "C[C@@H]1N=C2NC[C@H]1O2", "reactions_kj_mol": [{"product": "C[C@@H]1N=C=NC[C@H]1O", "reaction_energy": -118, "barrier": 82}]}
{"reactant": "C[C+](C)C(C)C(F)(F)F", "reactions_kj_mol": [{"product": "CC([C+](F)F)C(C)(C)F", "reaction_energy": 64, "barrier": 69, "type": "[1,3] shift of a group"}, {"product": "CC(C)=C(C)[C+](F)F.F", "reaction_energy": 4, "barrier": 189, "type": "loss of hydrogen fluoride"}, {"product": "CC(F)=C(F)F.C[CH+]C", "reaction_energy": 182, "barrier": 535}]}
{"reactant": "OCC[CH+]/C=C\\Cl", "reactions_kj_mol": [{"product": "[OH+]=CCC/C=C\\Cl", "reaction_energy": -42, "barrier": 88, "type": "[1,3] hydrogen shift"}, {"product": "[OH2+]CCC=C=CCl", "reaction_energy": 56, "barrier": 107, "type": "[1,5] hydrogen shift"}, {"product": "[OH2+]C/C=C\\C=C/Cl", "reaction_energy": 13, "barrier": 115, "type": "[1,3] hydrogen shift"}, {"product": "OCC[C@@H]1[C@H]2[Cl+][C@@H]12", "reaction_energy": 213, "barrier": 260}, {"product": "[OH+]=CC/C=C/CCl", "reaction_energy": -40, "barrier": 273, "type": "[1,5] hydrogen shift"}]}